[R]CO[N+](=O)[O-]: calculated barriers for 55 substituents R (gas phase, no zero-point energy; products apart; closed-shell steps only; lowest routes found; machine-learned potential)

R = tert-butyl: CC(C)(C)CO[N+](=O)[O-] → CC(C)(C)C=O.O=NO

| R | barrier (eV) | reaction energy (eV) |
|---|---|---|
| fluoro | 1.83 ± 0.02 | -1.33 ± 0.02 |
| methylsulfonyl | 1.83 ± 0.03 | -0.69 ± 0.03 |
| fluoromethyl | 1.99 ± 0.02 | -0.72 ± 0.02 |
| amino | 2.06 ± 0.02 | -1.37 ± 0.02 |
| acetoxy | 1.83 ± 0.03 | -1.07 ± 0.03 |
| tert-butyl | 1.97 ± 0.03 | -0.78 ± 0.03 |
| methylthio | 1.85 ± 0.02 | -1.19 ± 0.02 |
| isopropenyl | 1.85 ± 0.03 | -0.98 ± 0.02 |
| bromo | 1.75 ± 0.02 | -1.10 ± 0.02 |
| methoxymethyl | 1.97 ± 0.03 | -0.74 ± 0.02 |
| mercapto | 1.90 ± 0.02 | -1.09 ± 0.02 |
| isopropyl | 1.99 ± 0.03 | -0.77 ± 0.02 |
| H | 2.06 ± 0.02 | -0.55 ± 0.02 |
| oxiranyl | 1.94 ± 0.03 | -0.82 ± 0.02 |
| 4-nitrophenyl | 1.83 ± 0.04 | -0.92 ± 0.04 |
| chloro | 1.78 ± 0.02 | -1.13 ± 0.02 |
| cyclopropyl | 2.00 ± 0.03 | -0.90 ± 0.02 |
| allyl | 1.98 ± 0.03 | -0.77 ± 0.02 |
| dimethylamino | 1.79 ± 0.02 | -1.61 ± 0.02 |
| chloromethyl | 1.97 ± 0.02 | -0.74 ± 0.02 |
| cyanomethyl | 1.97 ± 0.03 | -0.74 ± 0.02 |
| silyl | 1.91 ± 0.02 | -0.48 ± 0.02 |
| 4-aminophenyl | 1.85 ± 0.04 | -1.00 ± 0.04 |
| 4-(trifluoromethyl)phenyl | 1.85 ± 0.05 | -0.93 ± 0.05 |
| formyl | 1.82 ± 0.02 | -0.70 ± 0.02 |
| ethyl | 2.00 ± 0.02 | -0.80 ± 0.02 |
| trifluoromethoxy | 1.81 ± 0.03 | -1.33 ± 0.03 |
| 2-oxopropyl | 1.96 ± 0.03 | -0.73 ± 0.03 |
| ethynyl | 1.90 ± 0.02 | -0.78 ± 0.02 |
| dihydroxyboryl | 1.99 ± 0.02 | -0.54 ± 0.02 |
| 4-methoxyphenyl | 1.86 ± 0.04 | -0.98 ± 0.04 |
| 4-chlorophenyl | 1.84 ± 0.04 | -0.95 ± 0.04 |
| difluoromethyl | 1.98 ± 0.02 | -0.62 ± 0.02 |
| 2-furyl | 1.94 ± 0.03 | -0.91 ± 0.03 |
| methoxycarbonyl | 1.91 ± 0.03 | -0.60 ± 0.03 |
| cyano | 1.89 ± 0.02 | -0.67 ± 0.02 |
| hydroxy | 1.88 ± 0.02 | -1.48 ± 0.02 |
| trifluoromethyl | 1.95 ± 0.03 | -0.59 ± 0.03 |
| 2-thienyl | 1.85 ± 0.03 | -0.99 ± 0.03 |
| carboxy | 1.89 ± 0.03 | -0.67 ± 0.02 |
| methyl | 2.01 ± 0.02 | -0.78 ± 0.02 |
| 4-pyridyl | 1.83 ± 0.04 | -0.89 ± 0.03 |
| methoxy | 1.85 ± 0.02 | -1.56 ± 0.02 |
| vinyl | 1.87 ± 0.02 | -0.94 ± 0.02 |
| acetyl | 1.81 ± 0.02 | -0.72 ± 0.02 |
| propargyl | 1.98 ± 0.03 | -0.75 ± 0.02 |
| benzyl | 1.99 ± 0.04 | -0.76 ± 0.04 |
| phenoxy | 1.82 ± 0.04 | -1.48 ± 0.04 |
| propynyl | 1.90 ± 0.03 | -0.82 ± 0.02 |
| phenyl | 1.85 ± 0.03 | -0.95 ± 0.03 |
| 2-hydroxyethyl | 2.04 ± 0.03 | -0.85 ± 0.02 |
| 4-cyanophenyl | 1.84 ± 0.04 | -0.92 ± 0.04 |
| carboxymethyl | 1.96 ± 0.03 | -0.73 ± 0.03 |
| cyclobutyl | 1.96 ± 0.03 | -0.77 ± 0.03 |
| aminomethyl | 2.00 ± 0.02 | -0.79 ± 0.02 |